Isomers, calculated energies in kcal/mol (gas phase, electronic energies; best shapes found; machine-learned potential, ±0.7 kcal/mol)

CN(PSCF)C(O)C=O < CN(P)C(O)C(=O)SCF < CN(P)[C@H]1O[C@]1(O)SCF
0.0, 6.0, 32.1